Loss of ethylene, calculated (gas phase, electronic energies; closed-shell steps only; from a machine-learned potential)

barrier in kcal/mol
- CCN(C)C(O)Br → C=C.CNC(O)Br: 81.1 ± 0.5
- CCC1C=CCC=C1Cl → C=C.ClC1=CCCC=C1: 61.1 ± 0.6
- CCN(C)C=C=CN → C/N=C\C=C\N.C=C: 55.6 ± 0.6
- C=C1C(=C)C1(C)CC → C=C.C=C1C(C)=C1C: 61.4 ± 0.4
- CCN(C)/C(C)=C1\CC1N → C=C.CN/C(C)=C1\CC1N: 74.7 ± 0.7
- C=CCCS(C)(=O)=O → C=C.C=CS(C)(=O)=O: 78.5 ± 2.1
- CCCOCNCC → C=C.CCCOCN: 74.9 ± 0.6
- CCC1ONCC1=C=O → C=C.O=CC1=CONC1: 66.7 ± 0.6
- CCN(C)[SiH](C)CC → C=C.CC[SiH](C)NC: 71.3 ± 0.6
- CC/N=C(C)\N=C\OC → C=C.CO/C=N/C(C)=N: 69.6 ± 0.7